Partners for C#CSC: lowest computed barriers found (electronic energies, gas phase; relative to separate molecules; closed-shell steps only; ±0.02 eV)

| partner | products | barrier (eV) | reaction energy (eV) |
|---|---|---|---|
| nitrone | CSC1=CCN(C)O1 | 0.48 | -2.05 |
| formonitrile oxide | CSc1ccno1 | 0.54 | -3.47 |
| 2-methoxybutadiene | COC1=CCC(SC)=CC1 | 1.01 | -2.63 |
| methanol | CO/C=C/SC | 1.78 | -1.45 |
| imidazole | C=C(SC)C1C=NC=N1 | 1.83 | -0.92 |
| hydroxylamine | CS/C=C/ON | 1.84 | -1.34 |